Isomers by computed energy, eV (gas phase, electronic energies; best shapes found; ±0.02 eV)

NC1=C(F)C(=O)NC1  0.00
N=C/C(N)=C(/F)C=O  0.94
N=C(CN)C(F)=C=O  1.87
N[C@]12CN1C(=O)[C@@H]2F  2.01
NC1(C(F)=C=O)CN1  2.62
N[C@]12CN1[C@@]2(F)C=O  2.80